Computed reactant, transition state and product (electronic energies, gas phase; ±0.6 kcal/mol)

C#C/C(CC)=C(/C)Cl → C#CC(=C=C)CC.Cl (loss of hydrogen chloride)

17
reactant, positions in Å
C -0.95 -2.89 0.61
C -0.49 -1.77 0.56
C 0.07 -0.47 0.39
C 0.76 -0.22 -0.93
C -0.25 0.08 -2.04
C -0.05 0.47 1.35
C 0.44 1.88 1.30
Cl -0.87 0.09 2.83
H -1.36 -3.86 0.69
H 1.32 -1.12 -1.19
H 1.48 0.58 -0.84
H -0.78 1.01 -1.82
H 0.25 0.19 -3.00
H -0.99 -0.71 -2.11
H 1.18 2.05 2.08
H 0.89 2.11 0.33
H -0.39 2.56 1.47

17
transition state, 73.5 kcal/mol above the reactant
C -1.19 -2.52 0.74
C -0.62 -1.47 0.56
C 0.11 -0.30 0.24
C 0.95 -0.30 -1.04
C 0.08 -0.45 -2.28
C 0.14 0.83 0.90
C 0.36 2.10 1.39
Cl -1.43 0.50 2.98
H -1.71 -3.41 0.96
H 1.65 -1.13 -0.95
H 1.54 0.62 -1.09
H -0.60 0.39 -2.37
H 0.70 -0.49 -3.17
H -0.51 -1.36 -2.22
H 1.33 2.29 1.84
H -0.11 2.91 0.85
H -0.42 1.79 2.32

17
product, 28.5 kcal/mol relative to the reactant
C -1.16 -1.97 0.89
C -0.46 -1.05 0.52
C 0.37 0.00 0.02
C 1.12 -0.25 -1.27
C 0.18 -0.52 -2.44
C 0.46 1.14 0.68
C 0.54 2.26 1.35
Cl -2.00 0.23 3.66
H -1.76 -2.77 1.23
H 1.78 -1.10 -1.12
H 1.74 0.62 -1.48
H -0.47 0.34 -2.62
H 0.75 -0.72 -3.35
H -0.45 -1.38 -2.24
H 1.29 2.39 2.12
H -0.14 3.07 1.15
H -1.53 -0.30 2.59

Bond lengths, start to saddle to product (Å; atoms in order): C6–Cl8 1.73, 2.62, 3.97; C7–H17 1.09, 1.25, 3.52; Cl8–H17 2.86, 1.77, 1.28


C/C=C\N=C(/N)F → CC/C=N\C(=N)F ([1,5] hydrogen shift)

14
reactant, positions in Å
C -0.60 1.47 -0.73
C -1.30 0.15 -0.70
C -0.70 -1.05 -0.65
N 0.69 -1.28 -0.63
C 1.35 -0.89 0.37
N 0.96 -0.20 1.48
F 2.66 -1.12 0.39
H -1.04 2.11 -1.49
H 0.46 1.35 -0.95
H -0.68 1.99 0.23
H -2.38 0.15 -0.77
H -1.29 -1.95 -0.71
H 1.54 -0.32 2.29
H -0.03 -0.17 1.64

14
transition state, 35.5 kcal/mol above the reactant
C 0.06 0.69 -1.52
C -0.24 -0.66 -0.88
C -1.16 -0.77 0.18
N -1.12 -0.08 1.32
C 0.07 0.40 1.67
N 1.18 0.30 1.00
F 0.11 0.92 2.89
H -0.23 1.51 -0.86
H -0.50 0.78 -2.45
H 1.12 0.81 -1.74
H -0.30 -1.47 -1.59
H -1.89 -1.57 0.18
H 2.01 0.37 1.58
H 0.80 -0.54 -0.00

14
product, 3.3 kcal/mol relative to the reactant
C 0.19 0.24 -1.82
C 0.01 -0.78 -0.70
C -1.16 -0.40 0.16
N -1.15 0.14 1.32
C 0.05 0.49 1.91
N 0.91 1.28 1.45
F 0.14 -0.06 3.13
H 0.45 1.21 -1.41
H -0.72 0.34 -2.41
H 0.99 -0.07 -2.49
H -0.20 -1.76 -1.12
H -2.14 -0.57 -0.26
H 1.64 1.46 2.13
H 0.92 -0.84 -0.10

Bond lengths, start to saddle to product (Å; atoms in order): N6–H14 1.01, 1.37, 2.63; C2–H14 2.68, 1.36, 1.09


CC(CNCO)/C(Cl)=C/Cl → C=O.CC(CN)/C(Cl)=C/Cl (loss of formaldehyde)

21
reactant, positions in Å
C 1.57 -0.19 0.64
C 0.05 -0.15 0.60
C -0.46 0.77 -0.51
N -0.07 0.28 -1.84
C -0.82 -0.85 -2.32
O -0.24 -2.07 -1.92
C -0.56 0.26 1.92
Cl -2.26 -0.01 2.05
C 0.12 0.79 2.94
Cl -0.58 1.26 4.43
H 1.94 -0.53 -0.33
H 1.93 -0.86 1.41
H 1.99 0.81 0.82
H -0.32 -1.16 0.39
H -1.54 0.87 -0.43
H -0.02 1.76 -0.37
H -0.09 1.04 -2.51
H -1.83 -0.88 -1.93
H -0.86 -0.78 -3.41
H 0.68 -2.04 -2.18
H 1.18 0.95 2.88

21
transition state, 40.9 kcal/mol above the reactant
C 1.61 -0.32 0.67
C 0.10 -0.17 0.54
C -0.26 0.81 -0.59
N -0.12 0.16 -1.90
C -1.03 -1.06 -2.17
O -0.06 -2.00 -2.14
C -0.58 0.28 1.81
Cl -2.30 0.15 1.79
C 0.06 0.73 2.89
Cl -0.72 1.23 4.33
H 2.02 -0.71 -0.26
H 1.86 -1.03 1.46
H 2.09 0.63 0.89
H -0.32 -1.14 0.28
H -1.28 1.17 -0.48
H 0.42 1.67 -0.56
H -0.10 0.82 -2.67
H -1.78 -1.10 -1.37
H -1.53 -0.90 -3.13
H 0.61 -0.78 -1.99
H 1.13 0.81 2.92

21
product, 12.9 kcal/mol relative to the reactant
C 1.29 -0.50 0.52
C -0.15 0.00 0.52
C -0.33 1.16 -0.46
N -0.00 0.74 -1.83
C -0.72 -2.06 -2.37
O -0.13 -2.74 -1.56
C -0.62 0.43 1.89
Cl -2.32 0.72 2.01
C 0.17 0.59 2.95
Cl -0.37 1.08 4.50
H 1.53 -0.92 -0.45
H 1.43 -1.28 1.26
H 1.99 0.31 0.74
H -0.80 -0.81 0.20
H -1.37 1.48 -0.46
H 0.28 2.01 -0.11
H -0.28 1.47 -2.48
H -1.72 -1.65 -2.16
H -0.29 -1.83 -3.35
H 1.00 0.64 -1.94
H 1.23 0.41 2.89

Changing bonds at start, saddle and product (Å; atoms numbered as listed): N4–C5 1.44, 1.54, 2.94; O6–H20 0.96, 1.40, 3.59; N4–H20 2.47, 1.19, 1.01